Isomers by computed energy, kcal/mol (gas phase, no zero-point energy; best shapes found; machine-learned potential, ±0.5 kcal/mol)

| isomer | energy |
|---|---|
| CCC1(N)NOC/C1=C(\C)N | 0 |
| CC/C(N)=C(\CON)C(C)=N | 6 |
| CCC(=N)/C(CON)=C(/C)N | 6 |

| isomer | energy |
|---|---|
| C=C(C)C(N)C(N)=O | 0 |
| C=C(C)C(N)C(=N)O | 14 |
| C=C(C)/C(N)=C(/N)O | 21 |
| C=C(C)[C@@H]1N[C@]1(N)O | 33 |

| isomer | energy |
|---|---|
| C[C@@H]1NN=C2N[C@@H]2C1=O | 0 |
| CC1NN=C2NC=C1O2 | 33 |
| C[C@@H]1NN[C@@]23N=C[C@@]12O3 | 37 |

| isomer | energy |
|---|---|
| CC/C(=C/O)CC=O | 0 |
| CC/C(C=O)=C/CO | 2 |
| CC/C(C=O)=C\OC | 4 |
| CC[C@@H](C=O)[C@@H]1CO1 | 16 |
| CC/C(=C/O)C1CO1 | 19 |

| isomer | energy |
|---|---|
| C[C@@H]1BCC[C@H]1O | 0 |
| BC(C)(C=O)CC | 15 |
| B[C@@]1(C)CC[C@H]1O | 26 |

| isomer | energy |
|---|---|
| C=C/C=N/CCF | 0 |
| C=C/C=N\CCF | 4 |
| FCCN1C=CC1 | 22 |
| F[CH-]C[NH+]1C=CC1 | 92 |